Calculated reactions, lowest barriers found (gas phase, electronic energies; products apart; from a machine-learned potential)

**CC(=O)/C=C/C=C=O**
→ CC(=O)C1C=CC1=O: activation energy 29.0 ± 0.3 kcal/mol; reaction energy 6.3 ± 0.3 kcal/mol  (ring closure (ring of 4))
→ O=C/C=C\C1CC1=O: activation energy 84.2 ± 0.3 kcal/mol; reaction energy 31.4 ± 0.3 kcal/mol
**O=C=C/C=C/C(F)F**
→ O=C1C=CC1C(F)F: activation energy 30.9 ± 0.6 kcal/mol; reaction energy 2.7 ± 0.6 kcal/mol  (ring closure (ring of 4))
→ O=C(F)/C=C\C=C\F: activation energy 61.9 ± 0.6 kcal/mol; reaction energy -13.6 ± 0.6 kcal/mol  ([1,5] shift of a group)
→ O=C/C=C\C=C(F)F: activation energy 75.0 ± 0.6 kcal/mol; reaction energy 2.0 ± 0.6 kcal/mol  ([1,5] hydrogen shift)
→ F.O=C=CC=C=CF: activation energy 79.1 ± 0.6 kcal/mol; reaction energy 35.2 ± 0.6 kcal/mol  (loss of hydrogen fluoride)
→ OC1=CC1C=C(F)F: activation energy 84.0 ± 0.6 kcal/mol; reaction energy 46.6 ± 0.6 kcal/mol
→ OC#C/C=C/C(F)F: activation energy 91.2 ± 0.6 kcal/mol; reaction energy 30.2 ± 0.6 kcal/mol
**O=C=C/C=C\C(F)(F)F**
→ O=C1C=CC1C(F)(F)F: activation energy 31.8 ± 0.6 kcal/mol; reaction energy 3.3 ± 0.6 kcal/mol  (ring closure (ring of 4))
→ O=C(F)/C=C\C=C(F)F: activation energy 38.2 ± 0.6 kcal/mol; reaction energy -5.2 ± 0.6 kcal/mol  ([1,5] shift of a group)
→ F.O=C=CC=C=C(F)F: activation energy 85.0 ± 0.6 kcal/mol; reaction energy 47.5 ± 0.6 kcal/mol  (loss of hydrogen fluoride)
→ OC#C/C=C\C(F)(F)F: activation energy 93.5 ± 0.6 kcal/mol; reaction energy 32.1 ± 0.6 kcal/mol
**CO/C=C\C=C=O**
→ CC1C=COC1=O: activation energy 47.0 ± 0.3 kcal/mol; reaction energy -37.9 ± 0.3 kcal/mol
→ CC1C=CC(=O)O1: activation energy 57.2 ± 0.3 kcal/mol; reaction energy -43.1 ± 0.3 kcal/mol
→ COc1ccco1: activation energy 61.9 ± 0.3 kcal/mol; reaction energy -16.4 ± 0.3 kcal/mol
**O=C=C/C=C/B(O)O**
→ O=C1C=CC1B(O)O: activation energy 31.5 ± 0.6 kcal/mol; reaction energy 5.9 ± 0.6 kcal/mol  (ring closure (ring of 4))
→ C#CB(O)O.C#CO: activation energy 87.2 ± 0.6 kcal/mol; reaction energy 66.8 ± 0.6 kcal/mol
→ O=C1C[C@@H]1[C@H]1OB1O: activation energy 95.9 ± 0.6 kcal/mol; reaction energy 56.4 ± 0.6 kcal/mol
**O=C=C/C=C\[SiH3]**
→ O=C/C=C\C=[SiH2]: activation energy 25.1 ± 0.4 kcal/mol; reaction energy 15.4 ± 0.4 kcal/mol  ([1,5] hydrogen shift)